[1,3] hydrogen shift, calculated reaction energy and barrier (electronic energies, gas phase; closed-shell steps only; machine-learned potential)

(reaction energy, barrier; kcal/mol)
- O=C(S)C1=C=[PH2]1 → O=C(S)C1=[PH]=C1: -36.6 ± 0.4, 5.6 ± 0.5
- CC/N=C/C[BH2-]OC1=[NH+]C(O)O1 → CC/N=C/CBO[C@@H]1N[C@@H](O)O1: -21.2 ± 0.8, 20.6 ± 0.8
- C=C=C(C)PC=S → C=C=C(C)/P=C/S: -3.5 ± 0.5, 35.1 ± 0.5
- N=C(O)COCCBr → NC(=O)COCCBr: -13.0 ± 0.6, 35.4 ± 0.6
- CNC(=C=NCO)OC → C/N=C(/C=N/CO)OC: -24.4 ± 0.6, 40.7 ± 0.6
- N/C(F)=C/F → N=C(F)CF: -14.0 ± 0.3, 59.0 ± 0.3
- C=C(O)C(N)C1=C(O)C1 → CC(=O)C(N)C1=C(O)C1: -10.4 ± 0.6, 59.8 ± 0.6
- CC1=C(CN)C(O)=CCC1S → CC1=C(CN)C(=O)CCC1S: -8.0 ± 0.8, 60.1 ± 0.8
- C=C(OC)N(C)/C=C/O → C=C(OC)N(C)CC=O: -8.0 ± 0.6, 61.5 ± 0.6
- C=C=C(C)CN=C(C)C → C=C=C(C)CNC(=C)C: 2.9 ± 0.6, 64.3 ± 0.6
- NCC(=C=CO)C(N)=O → NC/C(=C/C=O)C(N)=O: -23.1 ± 0.6, 64.6 ± 0.7
- C[SiH2]/C=C(/N)[BH-]1[NH2+]O1 → C[SiH2]CC(=N)[BH-]1[NH2+]O1: -1.1 ± 0.6, 64.7 ± 0.6
- CC[C@@H](C=N)[C@@H](C)O → CC/C(=C\N)C(C)O: 0.7 ± 0.6, 71.9 ± 0.6
- C[C@@H]1[C@@H](F)[C@H]1[C@@](C)(N)F → C[C@H]1[C-]([C@@](C)([NH3+])F)[C@@H]1F: 73.1 ± 0.6, 75.7 ± 0.6
- CC(C)C1OCCC1=O → CC(C)C1OCC=C1O: 12.0 ± 0.4, 77.3 ± 0.4